Isomers, calculated energies in kcal/mol (electronic energies, gas phase; best shapes found; ±0.6 kcal/mol)

C=C(C)/C=C/N=C=S < C=C(C)/C=C\N=C=S < CC1=CC(N=C=S)C1 < C=C(C)C1C=NC1=S < C=C(C)C1=C(S)N=C1
0.0, 1.2, 11.0, 29.0, 56.8